Isomers by computed energy, kcal/mol (gas phase, electronic energies; best shapes found)

| isomer | energy |
|---|---|
| CC(=O)CC(=O)/C=C\[O-] | 0.0 |
| CC(=O)CC(=O)/C=C/[O-] | 1.2 ± 0.4 |
| CC(=O)/C=C(\[O-])CC=O | 3.7 ± 0.4 |
| CC(=O)/C=C([O-])/C=C/O | 14.1 ± 0.4 |
| C=C([O-])C(C=O)C(C)=O | 20.7 ± 0.4 |
| C=C([O-])CC(=O)CC=O | 22.5 ± 0.4 |

| isomer | energy |
|---|---|
| C/C=N\C(F)(NC(=O)Br)OC | 0.0 |
| COC(/N=C(/O)Br)=N/C(C)F | 6.0 ± 0.8 |
| C/C=N\C(F)(/N=C(/O)Br)OC | 16.5 ± 0.8 |